Isomers by computed energy, kcal/mol (gas phase, no zero-point energy; best shapes found; machine-learned potential, ±0.7 kcal/mol)

| isomer | energy |
|---|---|
| C/C=N/CC1OC/C1=C\C | 0.0 |
| C#CCOC(C)C/N=C/C | 13.4 |
| C#CCOC(C)CNC=C | 18.1 |